Reactions found by calculation (gas phase, electronic energies; reactants and products apart; closed-shell steps only; from a machine-learned potential, ±0.6 kcal/mol)

reactant: CC(F)[BH:1][OH:2].NC1C[C:3]2=[C:4]1C2
product: CC(F)[B:1]=[O:2].N[C@H]1C[C@@H:3]2C[C@H:4]12
bonds: broken B1-H5, O2-H6; formed H5-C3, H6-C4
barrier: 6.4 kcal/mol
reaction energy: -73.1 kcal/mol

* * *

reactant: CC(CN)C[S:1][P:2](C)[CH3:3]
product: CC(CN)C[SH:1].C[P:2]=[CH2:3]
bonds: broken S1-P2, C3-H4; formed S1-H4
barrier: 68.9 kcal/mol
reaction energy: +41.3 kcal/mol

reactant: CP(C)SC[CH:1](C)[CH2:2][NH2:3]
product: CP(C)SC[C:1](C)=[CH2:2].[NH3:3]
bonds: broken C1-H4, C2-N3; formed N3-H4
barrier: 72.1 kcal/mol
reaction energy: +13.4 kcal/mol

reactant: CP(C)SC[CH:1](C)[CH2:2][NH2:3]
product: CP(C)SC[CH2:1]C.[CH2:2]=[NH:3]
bonds: broken C1-C2, N3-H4; formed C1-H4
barrier: 106.3 kcal/mol
reaction energy: +22.9 kcal/mol